Lowest calculated barriers found (electronic energies, gas phase; products apart; ±0.6 kcal/mol)

product, barrier, reaction energy (kcal/mol)

**CO[C@H]1NP[C@H](S)CS1**
CO/C=N\PC(S)CS	40.5	10.7
CO.SC1CSC=NP1	57.5	13.2
COC1NP=CCS1.S	66.2	18.3
COC(N=P)SCCS	94.9	28.6


**CC=C=NC/C(CC)=N\C**
C=C(CC)N(C)C(C)C#N	28.4	-23.0
C=NC1(CC)CN1/C=C\C	43.3	5.8